Calculated reactions (gas phase, electronic energies; relative to separate molecules)

Start: C=CSC#COC#CC
  C#C.CC#COC=C=S   barrier 218 ± 3 kJ/mol  (loss of acetylene)
  C=C=[C-][O+]=C=CSC=C   barrier 247 ± 3 kJ/mol  ([1,6] hydrogen shift)

---

Start: Cl.NC/C=C/[N+](=O)[O-]
  NCC(Cl)/C=[N+](/[O-])O   barrier 62 ± 2 kJ/mol  (addition)
  [Cl-].[NH2+]=CC/C=[N+](\[O-])O   barrier 192 ± 2 kJ/mol
  NC/C=C/Cl.O=NO   barrier 221 ± 3 kJ/mol
  NCCC(Cl)[N+](=O)[O-]   barrier 225 ± 2 kJ/mol  (addition)
  NC/C=C/N=O.OCl   barrier 247 ± 9 kJ/mol

---

Start: C=NC[C@@H]1C=CC[C@H]1C
  C=NC[C@H]1C=C[C@H](C)C1   barrier 194 ± 3 kJ/mol  ([3,3] sigmatropic shift)
  C=NC.CC1=CC=CC1   barrier 220 ± 3 kJ/mol
  C=NC/C=C\[C@@H]1C[C@H]1C   barrier 344 ± 9 kJ/mol  ([1,3] shift of a group)
  [CH]NC[C@@H]1C=CC[C@H]1C   barrier 346 ± 3 kJ/mol  ([1,2] hydrogen shift)